Computed reactions and their energies (electronic energies, gas phase; products apart; machine-learned potential, ±3 kJ/mol)

**CC/C(=C/O)C(C)S**

| product | reaction energy (kJ/mol) |
|---|---|
| C/C=C(/C=O)CC.S | +33 |
| C/C=C(\C=O)CC.S | +44 |
| C.CC/C(C=O)=C\S | +28 |

**CNC1=C[C@H]1O[C@H](C)[SiH3]**

| product | reaction energy (kJ/mol) |
|---|---|
| CN[C]/C=C/OC(C)[SiH3] | +4 |
| CC(=O)[SiH3].CNC1=CC1 | +44 |
| CN[C@H]1[C@@H]2O[C@H](C)[SiH2][C@H]12 | -157 |
| CC(O)[SiH3].CN=C1C=C1 | +89 |
| CC(=O)[SiH3].CNC1C=C1 | +67 |
| CC[SiH2]OC1C=C1NC | -181 |